Computed barriers for different R in [R]C=CC(=O)OC with ozone ([3+2] cycloaddition) (gas phase, electronic energies; relative to separate molecules; lowest routes found)

R = carboxymethyl: COC(=O)/C=C/CC(=O)O.O=[O+][O-] → COC(=O)[C@H]1OOO[C@@H]1CC(=O)O

barrier, reaction energy (kJ/mol)
dimethylphosphino: 6 ± 4, -212 ± 4
acetamido: 9 ± 4, -198 ± 4
dihydroxyboryl: 10 ± 4, -224 ± 4
phenoxy: 11 ± 3, -222 ± 3
H: 14 ± 2, -214 ± 2
acetyl: 14 ± 2, -209 ± 2
carboxymethyl: 16 ± 2, -217 ± 2
2-hydroxyethyl: 17 ± 2, -224 ± 2
oxiranyl: 22 ± 2, -209 ± 2
carboxy: 24 ± 2, -196 ± 2
fluoromethyl: 27 ± 3, -214 ± 3
cyano: 31 ± 3, -186 ± 3